Calculated reactions, lowest barriers found (electronic energies, gas phase; products apart; closed-shell steps only; from a machine-learned potential)

Start: c1coc(C2CSCS2)c1

| product | reaction energy (kcal/mol) | barrier (kcal/mol) |
|---|---|---|
| [S-]CSC/C=C1/C=CC=[O+]1 | +56.5 ± 2.1 | 57.9 ± 2.1 |
| SCS/C=C/c1ccco1 | +15.3 ± 0.7 | 62.3 ± 2.1 |
| C=C(SCS)c1ccco1 | +15.3 ± 0.7 | 74.9 ± 0.7 |
| S=CSC/C=C1/CC=CO1 | +23.0 ± 0.7 | 75.6 ± 0.7 |
| C1=C[C@]2(OC1)[C@H]1SC[C@@H]2S1 | +21.2 ± 0.7 | 77.2 ± 0.7 |
| C1=C[C@]2(OC1)[C@H]1SCS[C@H]12 | +29.1 ± 0.7 | 78.4 ± 0.7 |
| C=C=CC(=O)C1CSCS1 | +25.4 ± 0.7 | 90.1 ± 0.7 |

* * *

Start: SC1CSCS1

| product | reaction energy (kcal/mol) | barrier (kcal/mol) |
|---|---|---|
| S=CCSCS | +15.7 ± 0.4 | 41.6 ± 0.4 |
| C1=CSCS1.S | +18.7 ± 0.4 | 62.7 ± 2.0 |
| SCC1SCS1 | +12.4 ± 0.4 | 66.9 ± 0.5 |
| C=C(S)SCS | +17.3 ± 0.4 | 75.5 ± 0.4 |
| CSCSC=S | +11.5 ± 0.4 | 81.7 ± 0.4 |

* * *

Start: CS(=O)(=O)C1CSCS1

| product | reaction energy (kcal/mol) | barrier (kcal/mol) |
|---|---|---|
| CS(=O)(O)=C1CSCS1 | +39.7 ± 0.6 | 55.9 ± 0.6 |
| C=S(=O)(O)C1CSCS1 | +46.6 ± 0.6 | 63.9 ± 0.6 |
| CS(=O)(O)=CCSC=S | +53.0 ± 0.6 | 71.9 ± 0.7 |
| CS1(=O)(O)C2CSC1S2 | +55.7 ± 0.7 | 77.8 ± 0.6 |
| CS(=O)(=O)/C=C/SCS | +18.1 ± 0.6 | 80.4 ± 0.6 |

* * *

Start: O=C(O)C1CSCS1

| product | reaction energy (kcal/mol) | barrier (kcal/mol) |
|---|---|---|
| OC(O)=CCSC=S | +32.0 ± 0.6 | 57.2 ± 0.6 |
| C=C(SCS)C(=O)O | +17.1 ± 0.6 | 67.6 ± 0.6 |
| OC(O)=C1CSCS1 | +20.3 ± 0.6 | 70.6 ± 0.6 |
| O.O=C=C1CSCS1 | +41.3 ± 0.6 | 76.4 ± 0.6 |
| C1CSCS1.O=C=O | -6.5 ± 0.6 | 79.5 ± 0.6 |